Computed barriers and reaction energies (electronic energies, gas phase; products apart)

CCC/N=[C:1]1/C(CC)=C[CH2:2]1>>CCCN=[C:1]=C(C=[CH2:2])CC
broken C1–C2
Ea = 35 ± 1 kcal/mol, ΔE +3 ± 1 kcal/mol

CCC1=CC/C1=[N:3]\[CH2:2][CH2:1]C>>CCC1=CCC1=[NH:3].C[CH:1]=[CH2:2]
broken C1–H4, C2–N3; formed N3–H4
Ea = 71 ± 1 kcal/mol, ΔE +20 ± 1 kcal/mol

CCC/N=[C:1]1\CC=[C:2]1[CH2:3]C>>CCC/N=[CH:1]\CC=[C:2]=[CH:3]C
broken C1–C2, C3–H4; formed C1–H4
Ea = 83 ± 2 kcal/mol, ΔE +15 ± 1 kcal/mol

CCC/N=C1\[CH2:1][CH:2]=[C:3]1CC>>CCC/N=C1\[C@H:1]2[CH2:2][C@@:3]12CC
broken C1–H4; formed C1–C3, C2–H4
Ea = 88 ± 2 kcal/mol, ΔE +25 ± 1 kcal/mol

CCC1=[CH:3]C/C1=[N:2]\C[CH2:1]C>>CCC1=C([N:2]2C[CH:1]2C)C[CH2:3]1
broken C1–H4; formed C1–N2, C3–H4
Ea = 89 ± 1 kcal/mol, ΔE +18 ± 1 kcal/mol